Loss of ketene, calculated (gas phase, no zero-point energy; products apart; closed-shell steps only; machine-learned potential)

barrier, reaction energy in kcal/mol
C#CO[C@@H](O)[C@@]1(C)CCO1 → C=C=O.CC1(C=O)CCO1: 21.7 ± 0.4, -17.9 ± 0.4
C#CO/C(C)=C(\C)OC → C=C=C(C)OC.C=C=O: 46.2 ± 0.4, -6.4 ± 0.4
C#COC(=C)OCO → C#COCO.C=C=O: 46.9 ± 0.3, 5.8 ± 0.3
C=C(O)C(N)=C=O → C=C=O.NC#CO: 59.7 ± 0.5, 48.8 ± 0.5
C=C=C(C(C)=O)C(C)Br → C=C=O.CC#CC(C)Br: 72.4 ± 0.6, 30.9 ± 0.6
C#CCSCC(C)(N)C(C)=O → C#CCSCC(C)N.C=C=O: 92.8 ± 0.8, 31.0 ± 0.8